Isomers by computed energy, kJ/mol (gas phase, no zero-point energy; best shapes found; from a machine-learned potential)

isomer,energy
CC(C)=CC(=S)S,0
CC(C)=C(S)C=S,12 ± 2
CC1(C)C(=S)C1S,102 ± 2

isomer,energy
CO/C(C)=N/O,0
CO/C(C)=[NH+]/[O-],78 ± 2
COC(C)N=O,96 ± 2

isomer,energy
NC/C(=N/O)C(F)F,0
NC/C(=[NH+]/[O-])C(F)F,33 ± 2
NCC(N=O)C(F)F,65 ± 2
[NH3+]C/C(=N/[O-])C(F)F,153 ± 2

isomer,energy
CC1(O)C/C(=N\O)CO1,0
CC(=O)C/C(CO)=N\O,14 ± 3
C=C(O)C/C(CO)=N\O,64 ± 3
CC(=O)CC(CO)N=O,97 ± 3

isomer,energy
CS(=O)C/C(Cc1ccccc1)=N/O,0
C[S+](O)/C=C(\Cc1ccccc1)[N-]O,82 ± 4
CS(=O)CC1(N=O)CC12C=CC=CC2,235 ± 4

isomer,energy
C/C(=N/O)B(O)O,0
CC([NH+]=O)=[B-](O)O,16 ± 2
C=C(NO)B(O)O,63 ± 2
CC(N=O)B(O)O,80 ± 2

isomer,energy
C/C(CF)=N/O,0
C/C(CF)=[NH+]/[O-],46 ± 2
C=C(CF)NO,59 ± 2
CC(CF)N=O,72 ± 2

isomer,energy
C/C(CCl)=N\O,0
C/C(CCl)=[NH+]\[O-],47 ± 2
C/C(=C\Cl)NO,61 ± 2
CC(CCl)N=O,76 ± 2

isomer,energy
CCOC(C)(N)OC(=N)C=N,0
CCO/N=C(\C=N)C(C)(N)O,143 ± 3
CCONC(N)(C=N)C(C)=O,158 ± 3
CCONC(O)(C=N)C(C)=N,171 ± 3
CCON[C@]1(C=N)O[C@@]1(C)N,224 ± 3

isomer,energy
O=[N+]([O-])C/C(=N\O)c1ccccc1,0
O=NOC/C(=N\O)c1ccccc1,11 ± 4
[O-]/[N+](O)=C\C(=N/O)c1ccccc1,45 ± 4